Loss of propene: 12 computed examples (electronic energies, gas phase; products apart; closed-shell steps only; ±0.6 kcal/mol)

(reaction energy, barrier; kcal/mol)
CPO[C@H](C)C[Si@H](O)F>>C=CC.CPO[SiH](O)F  -10  35
CC(C)N(C)C(N)=C=O>>C/N=C(/N)C=O.C=CC  0  47
CC(=C=C=NO)C(C)C>>C=CC.CC#C/C=N/O  13  51
C=NC(C)([SiH3])C(C)C>>C/N=C(\C)[SiH3].C=CC  23  55
C=CCC1CCCO1>>C1=COCC1.C=CC  22  59
CCCC/C=C/F>>C=CC.C=CCF  25  62
C/C=C/C(C)C(C)C>>C/C=C\CC.C=CC  26  64
C=CC[C@](C)(C=O)[C@H](O)F>>C/C(C=O)=C(\O)F.C=CC  19  65
CCCN(C)C(C)NC>>C=CC.CNC(C)NC  17  72
CCCSC(=O)C(C)N>>C=CC.CC(N)C(=O)S  26  74
CC(C)C1CCCO1>>C=CC.CCCC=O  24  98
CNB(C)/C=C(\N)C(C)C>>C=CC.CNB(C)/C=C\N  27  114